Lowest calculated barriers found (electronic energies, gas phase; reactants and products apart)

reaction, reaction energy, barrier (kJ/mol)
CC(=S)/C=C(/C)C(C)F>>C/C(S)=C/C(C)=C(\C)F,2 ± 3,107 ± 3
CC(=S)/C=C(/C)C(C)F>>CC(S)=C=C(C)C(C)F,67 ± 3,251 ± 3
CC(=S)/C=C(/C)C(C)F>>CC1=C[C@](C)(S)C[C@@H]1F,-50 ± 3,272 ± 3
CC(=S)/C=C(/C)C(C)F>>C[C@H](F)[C@H](C)/C=C1\CS1,50 ± 3,274 ± 3
NC(O)C(=S)OCO>>C=O.NC(O)C(=O)S,47 ± 2,101 ± 2
NC(O)C(=S)OCO>>N.O=CC(=S)OCO,64 ± 2,177 ± 2
NC(O)C(=S)OCO>>N=CC(=S)OCO.O,68 ± 2,245 ± 2
NC(O)C(=S)OCO>>NC(O)C1(S)OCO1,81 ± 2,251 ± 3
CC(=C=N)N=O.FC1=CN=CC1>>C[C@]1(N=O)C(=N)[C@]2(F)C=N[C@H]1C2,-152 ± 4,63 ± 4
CC(=C=N)N=O.FC1=CN=CC1>>C[C@]1(N=O)C(=N)[C@H]2C[C@]1(F)C=N2,-151 ± 4,77 ± 4
CC(=C=N)N=O.FC1=CN=CC1>>C[C@]1(N=O)C(=N)[C@@H]2C[C@@]1(F)C=N2,-152 ± 4,89 ± 4
CC(=C=N)N=O.FC1=CN=CC1>>C/C(N=O)=C(/N)C1N=CC=C1F,-165 ± 4,122 ± 4
CC(=C=N)N=O.FC1=CN=CC1>>N=C=C(C[C@H]1C[C@H](F)C=N1)N=O,-106 ± 4,235 ± 4
CC(=C=N)N=O.FC1=CN=CC1>>C/C(=N\O)C(=N)C1=NC=C(F)C1,-214 ± 4,262 ± 9